Calculated reaction energies (gas phase, no zero-point energy; relative to separate molecules; machine-learned potential, ±0.03 eV)

{"reactant": "CN(C)CS.c1ccoc1", "reactions_ev": [{"product": "CN(C)CSC1C=CCO1", "reaction_energy": -0.09, "type": "addition"}, {"product": "CN(C)CSC1CC=CO1", "reaction_energy": -0.11, "type": "addition"}, {"product": "CN(C)[C@@H](S)[C@H]1C=CCO1", "reaction_energy": -0.13, "type": "addition"}, {"product": "CN(C)[C@@H](S)[C@@H]1CC=CO1", "reaction_energy": -0.27, "type": "addition"}]}
{"reactant": "Cc1ccc(CS)cc1.c1ccoc1", "reactions_ev": [{"product": "C[C@]12C=C[C@](CS)(C=C1)[C@@H]1C=CO[C@@H]12", "reaction_energy": 0.62, "type": "[4+2] cycloaddition"}, {"product": "CC1=C[C@@H]2C(CS)=C[C@H]1[C@H]1OC=C[C@H]12", "reaction_energy": 0.52, "type": "[4+2] cycloaddition"}, {"product": "C[C@]12C=C[C@](CS)(C=C1)[C@@H]1OC=C[C@@H]12", "reaction_energy": 0.62, "type": "[4+2] cycloaddition"}]}
{"reactant": "CC(=O)CS.c1ccoc1", "reactions_ev": [{"product": "CC(=O)CSC1C=CCO1", "reaction_energy": -0.27, "type": "addition"}, {"product": "CC(=O)CSC1C=COC1", "reaction_energy": -0.25, "type": "addition"}, {"product": "C/C(=C\\S)OC1C=COC1", "reaction_energy": 0.5, "type": "addition"}, {"product": "CC(=O)CSC1CC=CO1", "reaction_energy": -0.28, "type": "addition"}]}